[1,5] hydrogen shift, calculated barrier and reaction energy (gas phase, electronic energies; closed-shell steps only; from a machine-learned potential)

barrier, reaction energy in kcal/mol
- CC=C=NC(C)=C=O → CC#C/N=C(/C)C=O: 51 ± 1, 2 ± 1
- C=C(C=S)N(P)C(=O)NC → C=C(C=[SH+])N([PH-])C(=O)NC: 37 ± 2, 30 ± 2
- CCS/C(C=N)=C/CN → CCSC(/C=C/N)=C/N: 28 ± 1, -8 ± 1
- O/N=C\C(Cl)=C\C1=CC(F)C1 → O/N=C\C(Cl)/C=C1\C=C(F)C1: 86 ± 1, 4 ± 1
- C=C(COC)/N=C(\O)CN → COC/C(C)=N/C(=O)CN: 26 ± 1, -6 ± 1
- CC(=O)/C(=C\O)CCl → C/C(O)=C(/C=O)CCl: 7 ± 1, 1 ± 1
- CC(C)=CSNO → CC(C)/C=[S+]\N[O-]: 36 ± 1, 28 ± 1
- C=C(Cl)C(C=S)=C1CNC1 → C=C(Cl)/C(=C/S)C1=CNC1: 24 ± 1, 0 ± 1
- CC1=CCC(=O)C1=C=O → CC1=C(C=O)C(=O)C=C1: 79 ± 1, 7 ± 1
- O=C1NC/C1=N/CO → O/C=N/C1=C(O)NC1: 55 ± 1, 19 ± 1